Computed reactions, easiest found (gas phase, electronic energies; relative to separate molecules; ±0.8 kcal/mol)

reaction, reaction energy, barrier (kcal/mol)
C=CNC(O)O.FC(Cl)C1=NC1 -> OC(O)/N=C/C[C@]1([C@H](F)Cl)CN1 | -37.9 | 7.4
C=CNC(O)O.FC(Cl)C1=NC1 -> C=CN[C@H](O)O[C@]1([C@H](F)Cl)CN1 | -26.2 | 42.5